Calculated reactions, lowest barriers found (gas phase, electronic energies; products apart; machine-learned potential, ±2 kJ/mol)

product, barrier, reaction energy (kJ/mol)

Start: CC(C)C(F)(Cl)CO
CC(C)/C(F)=C/O.Cl	228	76
CC(C)=C(F)CO.Cl	234	85
CC(C)=C(Cl)CO.F	255	65
C[C@@H](Cl)[C@](C)(F)CO	275	-3
CC(C)/C(Cl)=C/O.F	278	46
CC(C)/C(Cl)=C\O.F	284	64
C=O.CC(C)C(F)Cl	419	93